Isomers, calculated energies in kcal/mol (gas phase, no zero-point energy; best shapes found; machine-learned potential)

C=C(CF)C(=O)OC  0.0
CO/C(F)=C(\C)C=O  13.6 ± 0.6
CO/C(F)=C(/C)C=O  14.1 ± 0.6
C=C1COC1(F)OC  29.0 ± 0.6
COC1=C(CF)CO1  41.3 ± 0.6

---

CCC1(C)C=CC=NC(C)=C1  0.0
CC[C@]1(C)C=C(C)N=C2C[C@@H]21  27.8 ± 0.8
CC[C@]1(C)CC(C)=NC2=C[C@@H]21  39.4 ± 0.8
CC[C@]12C[C@@H]1C(C)=CC(C)=N2  43.2 ± 0.8
CCC1(C)CC(C)=NC2=C1C2  44.6 ± 0.8
CC1=N[C@H]2C[C@@H]2[C@@]2(C)[C@@H]1[C@H]2C  51.6 ± 0.8
CC[C@]1(C)[C@@H]2C(C)=N[C@]23C[C@H]13  98.5 ± 0.8

---

N=COC(O)(O)CN  0.0
NCC(=O)ONCO  36.0 ± 0.6
NCC1(O)OCNO1  37.5 ± 0.6
NCC(=O)OCNO  37.9 ± 0.6

---

O=N/C=C/C1(F)CC1  0.0
FC1(C2C=NO2)CC1  1.3 ± 0.6
O=N/C=C\C1(F)CC1  2.5 ± 2.1
[C-]#[N+]OCC1(F)CC1  20.7 ± 0.6
FC1(C2[C]NO2)CC1  41.1 ± 0.6

---

COC(=N)[C@](C)(F)[C@@H]1C=CC1  0.0
C=CC/C=N/C(OC)=C(\C)F  10.0 ± 0.8
C=C/C=C/N/C(OC)=C(\C)F  11.5 ± 0.8
C=C/C=C\N/C(OC)=C(\C)F  11.6 ± 0.8
CO/C(NC1C=CC1)=C(/C)F  26.5 ± 0.8

---

C=C1N=C(Br)C(=C=S)C1C  0.0
CC1=C(N=C=CC(=S)Br)C1  55.5 ± 0.7
CC1C/C1=N/C#CC(=S)Br  56.3 ± 0.7
C=CCC#[N+]/[C-]=C\C(=S)Br  64.7 ± 0.7